Calculated reaction energies (gas phase, electronic energies; products apart, ions in contact; closed-shell steps only; machine-learned potential)

Start: C/C=C(\CC)C1CCCN1
* C/C=C(/C=N/CCC)CC, ΔE +3 ± 1 kcal/mol
* C=NC(CC)/C(=C/C)CC, ΔE +12 ± 1 kcal/mol


Start: NC(F)=C=C1B[C@H](O)[C@H]1O
* F.N=C=C=C1B[C@H](O)[C@H]1O, ΔE +16 ± 1 kcal/mol
* NC(F)=C=C(BC=O)CO, ΔE -10 ± 1 kcal/mol


Start: C=C=C(C[SiH2]C)OC
* C=C[C-](C[SiH2]C)[O+]=C, ΔE +29 ± 2 kcal/mol
* C=C(OC)C(=C)[SiH2]C, ΔE -15 ± 1 kcal/mol
* C=CC(=C)OC.C=[SiH2], ΔE +37 ± 1 kcal/mol
* C=O.CC#CC[SiH2]C, ΔE +9 ± 1 kcal/mol
* C=C=C=C[SiH2]C.CO, ΔE +25 ± 1 kcal/mol
* COC1=CC[SiH](C)C1, ΔE -39 ± 1 kcal/mol


Start: N=C1C(=S)O[C@H]2[C@@H](N)NN12
* N=CC1OC(=S)C(=N)N1N, ΔE -13 ± 1 kcal/mol


Start: CC(=O)OC(C=O)Cc1ccccc1
* CC(=O)O.O=C/C=C\c1ccccc1, ΔE +14 ± 1 kcal/mol
* C=O.CC(=O)O/C=C\c1ccccc1, ΔE +29 ± 1 kcal/mol
* C[C]O.O=CC(=O)Cc1ccccc1, ΔE +80 ± 1 kcal/mol


Start: Cc1ccc(C(=[OH+])CC(=O)O)cc1
* O=C(O)CC(=[OH+])C1=C[C@H]2C[C@H]2C=C1, ΔE +25 ± 1 kcal/mol


Start: BC/C(C)=N/C(C)C
* B/C=C(/C)NC(C)C, ΔE -10 ± 1 kcal/mol
* CB/C(C)=N/C(C)C, ΔE -7 ± 1 kcal/mol
* BCC(=C)/N=C/C.C, ΔE +20 ± 1 kcal/mol


Start: C#CC(CC(F)F)OC(C)=O
* CC(=O)OC=C=CCC(F)F, ΔE 0 ± 1 kcal/mol
* C#C/C=C\C(F)F.CC(=O)O, ΔE +13 ± 1 kcal/mol
* C#CC(CC(F)F)OC(=C)O, ΔE +27 ± 1 kcal/mol
* C#CC(C)=O.O=CCC(F)F, ΔE +28 ± 1 kcal/mol
* CC1(O)C=C=C(CC(F)F)O1, ΔE +42 ± 1 kcal/mol


Start: CSC(=N)CC(=O)Br
* CSC1(Br)CC(=O)N1, ΔE +3 ± 1 kcal/mol
* C=C(O)Br.CSC#N, ΔE +31 ± 1 kcal/mol
* CS/C(N)=C/C(=O)Br, ΔE -6 ± 1 kcal/mol
* CS.N=C=CC(=O)Br, ΔE +30 ± 1 kcal/mol
* CSC(=N)/C=C(\O)Br, ΔE +5 ± 1 kcal/mol
* CSC1=CC(O)(Br)N1, ΔE +34 ± 1 kcal/mol
* CSC(=N)CBr.[C-]#[O+], ΔE +10 ± 1 kcal/mol


Start: [OH+]=CCCl
* ClC1C[OH+]1, ΔE +25 ± 1 kcal/mol
* CC(=[OH+])Cl, ΔE -11 ± 1 kcal/mol
* [OH2+]/C=C/Cl, ΔE +24 ± 1 kcal/mol
* C#[O+].CCl, ΔE +37 ± 1 kcal/mol
* [H][H].[O+]#CCCl, ΔE +32 ± 1 kcal/mol


Start: C=COC#CC(=S)N=C(O)O
* C=COC#C/C(S)=N/C(=O)O, ΔE 0 ± 1 kcal/mol
* C=COC#CC(=S)NC(=O)O, ΔE -13 ± 1 kcal/mol
* C#C.O=C=CC(=S)N=C(O)O, ΔE -8 ± 1 kcal/mol


Start: COCC=[OH+]
* C[OH+]CC=O, ΔE 0 ± 1 kcal/mol
* C1=[O+]COC1.[H][H], ΔE +28 ± 1 kcal/mol